Lowest calculated barriers found (gas phase, no zero-point energy; products apart; closed-shell steps only; from a machine-learned potential)

Start: N#Cc1ccc(C(N)CC=O)cc1
  C=C(N)c1ccc(C#N)cc1.C=O   barrier 61.0 ± 1.0 kcal/mol, ΔE 25.2 ± 0.9 kcal/mol  (loss of formaldehyde)

Start: NCCc1ccc(C(F)(F)F)cc1
  C=N.Cc1ccc(C(F)(F)F)cc1   barrier 101.7 ± 0.9 kcal/mol, ΔE 21.6 ± 0.9 kcal/mol

Start: C[Si](C)(C)C(N)C[SiH3]
  C=C[Si](C)(C)C.N[SiH3]   barrier 45.3 ± 0.6 kcal/mol, ΔE 0.8 ± 0.6 kcal/mol
  C[SiH2]CC(N)[SiH](C)C   barrier 74.9 ± 0.6 kcal/mol, ΔE 0.3 ± 0.6 kcal/mol
  C[SiH2]C(N)[Si](C)(C)C   barrier 83.4 ± 0.6 kcal/mol, ΔE -10.0 ± 0.6 kcal/mol
  CC(N)[Si](C)(C)C[SiH3]   barrier 91.4 ± 0.6 kcal/mol, ΔE -3.8 ± 0.6 kcal/mol
  C[Si](C)(C)C([SiH3])CN   barrier 92.0 ± 0.6 kcal/mol, ΔE -5.0 ± 0.6 kcal/mol
  C[SiH3].C[Si](C)(C)C=N   barrier 99.8 ± 0.6 kcal/mol, ΔE 17.0 ± 0.6 kcal/mol
  C[Si](C)(C)C(=N)C[SiH3].[H][H]   barrier 100.3 ± 0.6 kcal/mol, ΔE 26.1 ± 0.6 kcal/mol  (loss of hydrogen)

Start: NC(CF)C1CCC1
  C=C.C=CC(N)CF   barrier 68.7 ± 2.1 kcal/mol, ΔE 22.4 ± 0.6 kcal/mol  (retro-[2+2] cycloaddition)
  F.N=CCC1CCC1   barrier 82.1 ± 0.6 kcal/mol, ΔE 8.0 ± 0.6 kcal/mol  (loss of hydrogen fluoride)
  C1CCC1.N=CCF   barrier 105.7 ± 0.6 kcal/mol, ΔE 23.3 ± 0.6 kcal/mol
  CF.N=CC1CCC1   barrier 108.4 ± 0.6 kcal/mol, ΔE 21.7 ± 0.6 kcal/mol  (loss of fluoromethane)